Lowest calculated barriers found (gas phase, no zero-point energy; relative to separate molecules)

Start: C[BH-]1N=C(F)C(C)=[O+]1
* CB1NC(F)=C(C)O1, ΔE = -39.0 ± 0.6 kcal/mol; barrier 19.0 ± 0.6 kcal/mol  ([1,2] hydrogen shift)
Start: NC1(C=O)CCC[N+]12[BH2-]O2
* NC1(C=O)CCCN1BO, ΔE = -78.2 ± 0.7 kcal/mol; barrier 42.5 ± 2.2 kcal/mol
* NC12CCC[N+]13O[BH-]3OC2, ΔE = -37.0 ± 0.7 kcal/mol; barrier 55.1 ± 0.7 kcal/mol
* CCC[N+]1(C(=N)C=O)[BH2-]O1, ΔE = 13.0 ± 0.7 kcal/mol; barrier 102.8 ± 0.7 kcal/mol
Start: C=C(C)C=C=O.C=NC(C)=C=O
* C=N/C(C)=C1\CC(C)=CC(=O)O1, ΔE = -56.8 ± 0.8 kcal/mol; barrier 13.2 ± 0.8 kcal/mol  ([4+2] cycloaddition)
* C=C(C)C1CN=C(C)C(=O)C1=O, ΔE = -48.9 ± 0.8 kcal/mol; barrier 29.8 ± 0.8 kcal/mol  ([4+2] cycloaddition)
* C=NC(=C)C(=O)C(C)(C)C=C=O, ΔE = -28.8 ± 0.8 kcal/mol; barrier 37.1 ± 0.8 kcal/mol  (addition)